Easiest reactions found, calculated (gas phase, no zero-point energy; reactants and products apart; closed-shell steps only; machine-learned potential, ±2 kJ/mol)

From N=C1NOCS1
→ NC1=NOCS1: ΔE -34 kJ/mol; activation energy 200 kJ/mol
→ C=O.S=C1NN1: ΔE 142 kJ/mol; activation energy 248 kJ/mol
→ N=C=NOCS: ΔE 85 kJ/mol; activation energy 271 kJ/mol
→ N#CSCON: ΔE 27 kJ/mol; activation energy 293 kJ/mol

From C/N=C/N[C@H]1O[C@H]1N
→ C/N=C/NC(=O)CN: ΔE -122 kJ/mol; activation energy 120 kJ/mol
→ C/N=C/NCC(N)=O: ΔE -164 kJ/mol; activation energy 149 kJ/mol
→ CN/C=N/[C@H]1O[C@H]1N: ΔE -17 kJ/mol; activation energy 208 kJ/mol
→ C/N=C/NC(O)C=N: ΔE -60 kJ/mol; activation energy 256 kJ/mol

From CSC(O)N[OH+][BH-]1CCC1=O
→ CS/N=C/O.O=CCCBO: ΔE -283 kJ/mol; activation energy 190 kJ/mol

From C=C(S)N(C)O.NC#CN=S
→ CN(O)C(=S)CC(N)C#[N+][S-]: ΔE -297 kJ/mol; activation energy -24 kJ/mol